Isomers by computed energy, kJ/mol (gas phase, electronic energies; best shapes found; ±3 kJ/mol)

NN1CONC1(O)/C=C/S < NOCN(N)C(O)=C=CS < NOC[NH+](N)C(O)=C=C[S-]
0, 99, 210

C1=CC(c2ccco2)C=CN1 < C1=NC[C@H]2[C@@H]1[C@H]2c1ccco1 < C1=[NH+][CH-]CC(c2ccco2)=C1
0, 46, 77